Substituent effects on [R]CN=C=O with pyrrole (addition), calculated (gas phase, electronic energies; relative to separate molecules; closed-shell steps only; lowest routes found; machine-learned potential, ±3 kJ/mol)

R = fluoro: O=C=NCF.c1cc[nH]c1 → O/C(=N/CF)C1C=CN=C1

barrier, kJ/mol
O=C=NCBr.c1cc[nH]c1 → O/C(=N/CBr)C1C=CN=C1: 223
O=C=NC[SiH3].c1cc[nH]c1 → O/C(=N/C[SiH3])C1C=CN=C1: 223
O=C=NCF.c1cc[nH]c1 → O/C(=N/CF)C1C=CN=C1: 228
O=C=NCO.c1cc[nH]c1 → OC/N=C(/O)C1C=CN=C1: 232
O=C=NCB(O)O.c1cc[nH]c1 → OB(O)C/N=C(/O)C1C=CN=C1: 240